Lowest calculated barriers found (electronic energies, gas phase; relative to separate molecules; products apart, ions in contact; closed-shell steps only)

From C=CC(C)(CCC)C(=C)Br

| product | barrier (kcal/mol) | reaction energy (kcal/mol) |
|---|---|---|
| C=C(Br)/C(C)=C/C.C=CC | 57.6 ± 0.7 | 19.7 ± 0.7 |
| CCC[C@@]1(C)[C@@H]2CC[C@@]21Br | 58.6 ± 2.1 | 10.9 ± 0.7 |
| C#C.CCC/C(C)=C(/C)Br | 69.8 ± 0.7 | 34.5 ± 0.7 |
| C=C(Br)C1(C)CCCCC1 | 102.7 ± 0.7 | -22.0 ± 0.7 |
| C=C[C@@]1(C)C[C@H](C)C[C@H]1Br | 105.6 ± 0.8 | -19.3 ± 0.7 |

---

From Br.CC([SiH3])=C=O

| product | barrier (kcal/mol) | reaction energy (kcal/mol) |
|---|---|---|
| CC([SiH3])C(=O)Br | 11.7 ± 0.4 | -23.5 ± 0.5 |
| C/C([SiH3])=C(/O)Br | 30.7 ± 0.4 | -6.0 ± 0.5 |
| C/C([SiH3])=C(\O)Br | 32.8 ± 0.4 | -5.5 ± 0.5 |

---

From CS(=O)CC([SiH3])=C=O

| product | barrier (kcal/mol) | reaction energy (kcal/mol) |
|---|---|---|
| [CH2-][S+]1CC([SiH3])C(=O)O1 | 46.8 ± 0.6 | 3.1 ± 0.6 |
| C[S+](O)/C=C(/[SiH3])[C-]=O | 50.6 ± 0.6 | 28.5 ± 0.6 |
| [CH2-][S+](O)CC([SiH3])=C=O | 51.8 ± 0.6 | 29.1 ± 0.6 |
| C=C([SiH3])C=O.C=S=O | 52.0 ± 0.6 | 23.1 ± 0.6 |
| [CH2-][S+]1CC([SiH3])=C(O)O1 | 63.4 ± 0.6 | 16.6 ± 0.6 |
| CS/C=C(/[SiH3])C(=O)O | 65.3 ± 0.6 | -32.6 ± 0.6 |
| CS/C=C/[SiH3].O=C=O | 66.8 ± 0.6 | -34.7 ± 0.6 |

---

From CC(C)(C)C(=C=O)CC1CCC1

| product | barrier (kcal/mol) | reaction energy (kcal/mol) |
|---|---|---|
| C=C(CC)CC(=C=O)C(C)(C)C | 80.3 ± 2.1 | -5.5 ± 0.5 |
| C=C(C)C.O=C=CCC1CCC1 | 84.1 ± 0.5 | 23.4 ± 0.5 |

---

From C=C1C[SiH2]CC1(F)C=S

| product | barrier (kcal/mol) | reaction energy (kcal/mol) |
|---|---|---|
| C=C(C=S)C(=C)C[SiH2]F | 38.6 ± 0.7 | -29.4 ± 0.6 |
| F[C@@]12C[SiH2]C=C1C[C@@H]2S | 45.1 ± 0.6 | 8.3 ± 0.6 |
| C=C1C[SiH2]C=C1C=S.F | 53.3 ± 0.6 | 8.2 ± 0.6 |
| C=C1C[SiH2]CC1=C=S.F | 69.7 ± 0.6 | 13.9 ± 0.6 |

---

From CC(=O)OC(=C=O)CCF

| product | barrier (kcal/mol) | reaction energy (kcal/mol) |
|---|---|---|
| CC(=O)O[C@@]1(C=O)C[C@@H]1F | 52.4 ± 0.7 | -0.8 ± 0.7 |
| CC(=O)O.O=C=C=CCF | 55.2 ± 0.7 | 18.4 ± 0.7 |
| C=CC(=C=O)OC(C)=O.F | 60.9 ± 0.7 | 5.2 ± 0.7 |
| C=C1OC(=O)C(CCF)O1 | 62.8 ± 0.7 | -15.2 ± 0.7 |
| CC1OC(=O)/C(=C/CF)O1 | 63.4 ± 0.7 | -17.6 ± 0.7 |
| C=C=O.O=C=C(O)CCF | 72.1 ± 0.7 | 36.2 ± 0.7 |
| CC(=O)C(F)CC(O)=C=O | 90.2 ± 0.7 | 7.5 ± 0.7 |

---

From CS(=O)CC=C=O.c1ccncc1

| product | barrier (kcal/mol) | reaction energy (kcal/mol) |
|---|---|---|
| C=CSC.O=C=O.c1ccncc1 | 57.0 ± 0.9 | -42.8 ± 0.9 |
| [CH2-][S+](CC=C=O)OC1C=CC=NC1 | 81.3 ± 0.9 | 46.2 ± 0.9 |
| CS(=O)CCC(=O)c1cccnc1 | 82.8 ± 0.9 | -31.4 ± 0.9 |

---

From C=CC(=C)C(C)Cl

| product | barrier (kcal/mol) | reaction energy (kcal/mol) |
|---|---|---|
| CC(Cl)C1=CCC1 | 44.1 ± 0.6 | 7.8 ± 0.5 |
| C=C/C(=C/C)CCl | 53.1 ± 0.5 | 0.0 ± 0.5 |
| CC1C/C1=C/CCl | 69.1 ± 2.1 | 18.8 ± 0.5 |
| C=C=CC.C=CCl | 76.0 ± 0.5 | 40.3 ± 0.5 |
| C=C1[C@H](C)C[C@@H]1Cl | 99.7 ± 0.6 | 5.3 ± 0.5 |

---

From CNNC1=CCOC(=O)N1

| product | barrier (kcal/mol) | reaction energy (kcal/mol) |
|---|---|---|
| C=CC(=N)NNC.O=C=O | 23.1 ± 0.7 | -2.7 ± 0.7 |
| C=N.N=C1CCOC(=O)N1 | 44.6 ± 0.8 | -12.5 ± 0.7 |
| CN/N=C1/CCOC(=O)N1 | 57.9 ± 0.7 | -12.5 ± 0.7 |
| CNN/C(=C/C=O)NC=O | 73.2 ± 0.7 | 9.4 ± 0.7 |
| CNNC1=NC(=O)OCC1 | 80.8 ± 0.7 | -5.2 ± 0.7 |

---

From C=C(Br)/C=N/N.C=NC(N)(F)Cl

| product | barrier (kcal/mol) | reaction energy (kcal/mol) |
|---|---|---|
| C=C(Br)/C=N/[NH2+]C/N=C(/N)F.[Cl-] | 5.2 ± 0.8 | -20.3 ± 0.8 |

---

From CCC(=O)C(=O)c1ccc(F)cc1

| product | barrier (kcal/mol) | reaction energy (kcal/mol) |
|---|---|---|
| C=C.O=CC(=O)c1ccc(F)cc1 | 76.3 ± 0.9 | 33.9 ± 0.9 |

---

From C=CO.CC(=C=O)C1CCC1

| product | barrier (kcal/mol) | reaction energy (kcal/mol) |
|---|---|---|
| CC(C(=O)CC=O)C1CCC1 | 23.6 ± 0.4 | -36.1 ± 0.4 |
| CC(O)CC(=C=O)C1CCC1 | 87.3 ± 0.5 | -22.9 ± 0.5 |